Isomers, calculated energies in kcal/mol (electronic energies, gas phase; best shapes found; ±0.5 kcal/mol)

CN(CCl)C(F)=S  0.0
C/N=C(\S)C(F)Cl  9.5
CNC(Cl)C(F)=S  9.9
C=NC(F)(S)CCl  12.0
CN1[C@H](Cl)[C@]1(F)S  31.0